Calculated reactions, lowest barriers found (gas phase, no zero-point energy; products apart; closed-shell steps only; from a machine-learned potential, ±0.6 kcal/mol)

{"reactant": "CCO[C@H](N)[C@H](C)F", "reactions_kcal_mol": [{"product": "CC(F)C=N.CCO", "barrier": 58.3, "reaction_energy": 18.1, "type": "loss of ethanol"}, {"product": "C=CC(N)OCC.F", "barrier": 62.8, "reaction_energy": 16.9, "type": "loss of hydrogen fluoride"}, {"product": "C/C(F)=C/N.CCO", "barrier": 63.1, "reaction_energy": 18.2, "type": "loss of ethanol"}, {"product": "C=C.C[C@H](F)[C@@H](N)O", "barrier": 71.4, "reaction_energy": 16.4, "type": "loss of ethylene"}]}


{"reactant": "O=C(O)C(O)NCP", "reactions_kcal_mol": [{"product": "NCP.O=CC(=O)O", "barrier": 42.4, "reaction_energy": 18.3}, {"product": "OC1(O)OC1NCP", "barrier": 53.4, "reaction_energy": 30.5}, {"product": "O.O=C(O)/C=N/CP", "barrier": 60.6, "reaction_energy": 12.6, "type": "loss of water"}, {"product": "O.O=C(O)/C=N\\CP", "barrier": 65.3, "reaction_energy": 12.7, "type": "loss of water"}, {"product": "O[C@H]1NCPO[C@@H]1O", "barrier": 70.8, "reaction_energy": -2.6}]}